Loss of ethanol, calculated reaction energy and barrier (gas phase, no zero-point energy; products apart; closed-shell steps only; machine-learned potential)

(reaction energy, barrier; kcal/mol)
- C#CC(O)OCC → C#CC=O.CCO: +13.8 ± 0.3, 46.0 ± 0.3
- CCO[C@@H]1N[C@H]1CF → CCO.FCC1C=N1: +28.0 ± 0.6, 66.5 ± 0.6
- CCOC(O)(C#CF)CO → CCO.O=C(C#CF)CO: +9.4 ± 0.7, 45.7 ± 0.7
- CCOC(C)(CO)C(C)=N → CC(=N)/C(C)=C\O.CCO: +4.8 ± 0.7, 76.2 ± 0.7
- CCO[C@@](C)(F)C[C@@H](C)NC → CCO.CNC(C)/C=C(/C)F: +23.1 ± 0.8, 76.4 ± 0.8
- CCOCC(O)O → C=C(O)O.CCO: +13.9 ± 0.3, 83.1 ± 0.3